Computed reactions and barriers (gas phase, no zero-point energy; products apart; ±0.7 kcal/mol)

C=C(C)N(/C=C/[CH2:2][F:3])[NH2:1]>>C=C(C)[N+]([CH-]C=[CH2:2])=[NH:1].[FH:3]
broken N1–H4, C2–F3; formed F3–H4
Ea = 42.2 kcal/mol   ΔE 24.5 kcal/mol

C[C:2](N(N)/[CH:3]=C/[CH2:4]F)=[CH2:1]>>C[C:2]1([CH3:1])N(N)[CH:3]1/C=[CH:4]\F
broken C4–H5; formed C1–H5, C2–C3
Ea = 72.9 kcal/mol   ΔE 10.5 kcal/mol